Computed reactions, easiest found (gas phase, no zero-point energy; relative to separate molecules; products apart, ions in contact; closed-shell steps only)

COC(=O)C(C)CCN

| product | reaction energy (kJ/mol) | barrier (kJ/mol) | kind |
|---|---|---|---|
| CO[C@@]1(O)NCC[C@H]1C | 36 ± 3 | 177 ± 3 |  |
| CO/C(O)=C(/C)CCN | 120 ± 3 | 328 ± 3 | [1,3] hydrogen shift |
| CCCCNC(=O)OC | -36 ± 3 | 363 ± 3 |  |
| C.C=CCCN.O=C=O | 28 ± 3 | 399 ± 3 |  |
| C=N.COC(=O)C(C)C | 90 ± 3 | 444 ± 3 |  |

CN/C=C\C=N.NC1=C2CC2S1

| product | reaction energy (kJ/mol) | barrier (kJ/mol) | kind |
|---|---|---|---|
| CNC/C=C\[NH-].[NH2+]=C1SC2=C1C2 | 262 ± 9 | 300 ± 15 | hydrogen transfer between molecules |

CBC(C=N)ON

| product | reaction energy (kJ/mol) | barrier (kJ/mol) | kind |
|---|---|---|---|
| CB/C(=C/N)ON | -46 ± 2 | 157 ± 2 |  |
| CB/C=C/N.N=O | 50 ± 2 | 161 ± 2 |  |
| C[BH2-]C(C#[NH+])ON | 158 ± 2 | 176 ± 2 | [1,3] hydrogen shift |

CCCOC(=O)C=C=O

| product | reaction energy (kJ/mol) | barrier (kJ/mol) | kind |
|---|---|---|---|
| C=CC.O=C=CC(=O)O | 66 ± 2 | 223 ± 2 | loss of propene |
| CCCOC(O)=C=C=O | 115 ± 2 | 241 ± 2 | [1,3] hydrogen shift |
| CCCO.O=C=C=C=O | 118 ± 2 | 260 ± 2 |  |
| CCCOC(=O)C#CO | 159 ± 2 | 416 ± 2 |  |
| C=O.CCC(=O)C=C=O | 124 ± 2 | 439 ± 2 | loss of formaldehyde |
| O=C1C=C(O)OCCC1 | 12 ± 2 | 450 ± 2 |  |

NC1=CN=C=C1

| product | reaction energy (kJ/mol) | barrier (kJ/mol) | kind |
|---|---|---|---|
| C#C/N=C\[C]N | 55 ± 9 | 119 ± 9 | ring opening |
| NC1=C=CN=C1 | 15 ± 9 | 248 ± 9 | [1,5] hydrogen shift |
| NC1C#CN=C1 | 149 ± 9 | 265 ± 9 | [1,5] hydrogen shift |
| N=C1C=C=NC1 | 13 ± 9 | 287 ± 9 | [1,3] hydrogen shift |
| N=C1C=CN=C1 | -234 ± 9 | 319 ± 9 | [1,5] hydrogen shift |

C=C=CC#CO.N=C1C=CC1Br

| product | reaction energy (kJ/mol) | barrier (kJ/mol) | kind |
|---|---|---|---|
| C=C1C=C=C(O)[C@@H]2[C@H]1C(=N)[C@@H]2Br | -206 ± 4 | 67 ± 4 | [4+2] cycloaddition |
| C=C=C/C=C(\O)NC1=C=CC1Br | 4 ± 4 | 317 ± 4 | addition |

C=COC1(C)CNC(=C)N1

| product | reaction energy (kJ/mol) | barrier (kJ/mol) | kind |
|---|---|---|---|
| C=C1N=C(C)CN1.CC=O | 3 ± 3 | 124 ± 3 | loss of acetaldehyde |
| C=C1N=C(C)CN1.C=CO | 42 ± 3 | 178 ± 3 |  |
| CC12CN=C(CCCO1)N2 | -47 ± 3 | 191 ± 3 |  |
| C[C@@H]1CC2=NC[C@@](C)(N2)O1 | 39 ± 3 | 212 ± 3 |  |
| C=COC1(C)CNC(C)=N1 | -50 ± 3 | 250 ± 3 | [1,3] hydrogen shift |
| C=COC(=C)CNC(C)=N | 23 ± 3 | 305 ± 3 |  |

C/N=C(\C#CC1=CC1)SN

| product | reaction energy (kJ/mol) | barrier (kJ/mol) | kind |
|---|---|---|---|
| C=NC(=C=CC1=CC1)SN | 32 ± 3 | 200 ± 3 | [1,5] hydrogen shift |